Calculated barriers (electronic energies, gas phase; machine-learned potential, ±0.6 kcal/mol)

Start: C/C=C(/CC)C(O)OC

| product | barrier (kcal/mol) |
|---|---|
| C=O.CCC(=CO)CC | 49.4 |
| C=C/C(=C/OC)CC.O | 63.2 |
| CCC1(CC)OC1OC | 66.6 |
| CCC(CC)C(=O)OC | 66.8 |
| C/C=C/CC.COC=O | 81.4 |
| CCC1(CC)COC1O | 96.9 |
| C.C/C=C(/CC)C(=O)O | 100.2 |

---

Start: CCN(C)/N=C/C(C)O

| product | barrier (kcal/mol) |
|---|---|
| CCN(C)N[C@H]1O[C@H]1C | 54.7 |
| CC[NH+](C)/N=[C-]/C(C)O | 57.4 |
| C/N=N/CC(C)O.C=C | 60.2 |
| CCN(C)N/C=C(\C)O | 73.2 |
| C=C.CN/N=C/C(C)O | 77.8 |
| C.CCN(C)/N=C/C=O | 96.8 |

---

Start: C[C@H]1CO[C@@](C)(O)[C@@H]1Cl

| product | barrier (kcal/mol) |
|---|---|
| CC(=O)[C@H](Cl)[C@@H](C)CO | 43.4 |
| C=C1OC[C@H](C)[C@H]1Cl.O | 63.6 |
| CC1=C(Cl)C(C)CO1.O | 63.8 |
| C=C(O)[C@H](Cl)[C@@H](C)CO | 69.6 |
| CC(=O)OCC(C)CCl | 79.0 |
| C/C(O)=C(/Cl)C(C)CO | 85.3 |